[R]CC=C=O with phosphaethene (addition): computed barriers for 5 substituents R (gas phase, no zero-point energy; relative to separate molecules; lowest routes found; ±2 kJ/mol)

R = cyanomethyl: C=P.N#CCCC=C=O → C=PC(=O)CCCC#N

barrier, reaction energy (kJ/mol)
- H  149  -124
- mercapto  156  -123
- cyanomethyl  147  -123
- chloromethyl  159  -123
- 2-oxopropyl  179  -117